Dissociation, calculated barrier and reaction energy (electronic energies, gas phase; products in contact; closed-shell steps only; machine-learned potential)

(barrier, reaction energy; kcal/mol)
C/C(OBr)=C(/S)C(C)(F)S | CC(=O)C(=[SH+])C(C)(F)S.[Br-] | 1.4 ± 0.7 | 0.5 ± 2.1
CSN(C)/C(C)=C\N | C/N=C(\C)C=[NH2+].C[S-] | 27.4 ± 0.6 | 23.9 ± 0.6
CC/N=N\SC(C)(Cl)Cl | CC([S-])(Cl)Cl.CC[N+]#N | 28.3 ± 0.6 | 21.3 ± 0.7
NOC(F)SBr | F/C=[S+]/Br.N[O-] | 57.7 ± 2.0 | 55.5 ± 2.0
OO[SiH2-](Cl)CF | OO[SiH2]CF.[Cl-] | 22.0 ± 0.4 | 0.4 ± 0.4